Calculated reactions (gas phase, electronic energies; relative to separate molecules; closed-shell steps only; from a machine-learned potential)

reaction, barrier (kcal/mol)
CN(S)N1CCCC1 >> CN([S-])[NH+]1CCCC1  30.9 ± 0.6
CN(S)N1CCCC1 >> C/N=[N+]1\[CH-]CCC1.S  31.1 ± 0.6
CN(S)N1CCCC1 >> C.S/N=[N+]1\[CH-]CCC1  66.2 ± 2.1
CCOCNS.COC(=O)C=S >> CCOCNSOC(C=S)OC  59.7 ± 0.8
CCOCNS.COC(=O)C=S >> CO[C@@]1([C@@H](C)OCNS)O[C@@H]1S  78.3 ± 0.9
C[C@@H]1C[C@@]1(C)OC(=O)Cl >> CC1=CC1C.O=C(O)Cl  56.4 ± 0.7
C[C@@H]1C[C@@]1(C)OC(=O)Cl >> CC1=C(C)C1.O=C(O)Cl  56.5 ± 0.6
C[C@@H]1C[C@@]1(C)OC(=O)Cl >> C=C1CC1C.O=C(O)Cl  64.1 ± 0.6
C[C@@H]1C[C@@]1(C)OC(=O)Cl >> CC(=O)CC(C)C(=O)Cl  65.8 ± 0.6
C=C=C(C)NC(C)N >> C=CC(C)=N.CC=N  42.5 ± 0.6
C=C=C(C)NC(C)N >> CC#CC.CC(=N)N  47.8 ± 0.6
C=C=C(C)NC(C)N >> C=C=C(C)/N=C/C.N  51.0 ± 0.6
C=C=C(C)NC(C)N >> C=C=C(C)N.CC=N  62.3 ± 0.6
C=C=C(Cl)[C@@H]1C[C@H]1Cl >> C=C/C(Cl)=C\C=C\Cl  50.4 ± 2.1
C=C=C(Cl)[C@@H]1C[C@H]1Cl >> ClC1=C2C[C@@H](Cl)C[C@@H]12  60.5 ± 2.1
C=C=C(Cl)[C@@H]1C[C@H]1Cl >> C#C/C(Cl)=C/C(C)Cl  71.2 ± 0.6
CO[C@@]1(C#N)CSOS[C@@H]1Cl >> C=O.N=C=C1CSOSC1Cl  63.5 ± 0.8
CO[C@@]1(C#N)CSOS[C@@H]1Cl >> CO.N#CC1=CSOSC1Cl  70.0 ± 0.8
CO[C@@]1(C#N)CSOS[C@@H]1Cl >> CO[C@@]1(CC#N)SOS[C@@H]1Cl  76.7 ± 0.8
C=NC#CCNCC >> C=C=CN=C.CC=N  40.9 ± 0.6
C=NC#CCNCC >> CC[NH+]1C[C-]=C=NC1  52.8 ± 0.6
C=NC#CCNCC >> C=N[C]C1CCNC1  61.8 ± 0.6
C=NC#CCNCC >> CCNC=C=C=NC  71.5 ± 0.6
C=NC#CCNCC >> CC1CN=C=CCN1  97.6 ± 0.6
C=C(Cl)CC(N)SC >> C=C(Cl)/C=C/N.CS  56.4 ± 0.6
C=C(Cl)CC(N)SC >> C=C(Cl)CC=N.CS  57.6 ± 0.6
C=C(Cl)CC(N)SC >> C=C(Cl)/C=C/SC.N  64.2 ± 0.6
C=C(Cl)CC(N)SC >> C=C(Cl)CC([S-])[NH2+]C  71.9 ± 0.6
C=C(Cl)CC(N)SC >> C=C=CC(N)SC.Cl  73.5 ± 0.6
C=C(Cl)CC(N)SC >> C=C(Cl)CC.NC=S  83.9 ± 2.1
C[C@@H](N)[C@@](C)(S)SN=O >> CC(=S)C(C)N.O=NS  34.9 ± 0.6
C[C@@H](N)[C@@](C)(S)SN=O >> C/C(N)=C(/C)S.ON=S  50.3 ± 2.1
C[C@@H](N)[C@@](C)(S)SN=O >> C[C@H]1NN(O)S[C@]1(C)S  52.1 ± 0.6
C[C@@H](N)[C@@](C)(S)SN=O >> CC(N)C1(C)S[S+]1N[O-]  84.7 ± 0.6
C[C@@H](N)[C@@](C)(S)SN=O >> CC(S)SN=O.CC=N  96.9 ± 0.6
C[C@H](N)[C@@H](C)O.N[C@@H]1N2O[C@]12O >> C[C@H](N)[C@@H](C)O.NC1NOC1=O  -1.1 ± 0.8
CPC(=O)SS >> CPSS.[C-]#[O+]  46.2 ± 0.5
CPC(=O)SS >> CPSC(=O)S  47.2 ± 0.5
CPC(=O)SS >> CP=C=O.SS  49.1 ± 0.4
CPC(=O)SS >> C/P=C(/O)SS  52.5 ± 0.5
CC#CNSC.O[C@@H](P)[C@@H]1CN1 >> C[C@@H](C#[NH+])N1C[C@H]1[C@@H](O)P.C[S-]  53.6 ± 2.2